[R]CC#N with pyridine (addition): computed barriers against R (gas phase, no zero-point energy; relative to separate molecules; closed-shell steps only; lowest routes found; machine-learned potential, ±4 kJ/mol)

R = trifluoromethyl: N#CCC(F)(F)F.c1ccncc1 → FC(F)(F)C=C=NC1C=NC=CC1

| R | barrier (kJ/mol) | reaction energy (kJ/mol) |
|---|---|---|
| 2-furyl | 274 | 153 |
| H | 284 | 177 |
| fluoromethyl | 274 | 167 |
| allyl | 277 | 173 |
| 2-hydroxyethyl | 276 | 173 |
| trifluoromethyl | 269 | 160 |